Easiest reactions found, calculated (electronic energies, gas phase; products apart; closed-shell steps only)

**C/C(CO)=C1\SCC1(C)O**
- CC(=O)CS/C=C(\C)CO: activation energy 73.8 ± 0.7 kcal/mol   ΔE -3.1 ± 0.7 kcal/mol
- C=C1CS/C1=C(\C)CO.O: activation energy 74.7 ± 0.7 kcal/mol   ΔE +18.9 ± 0.7 kcal/mol  (loss of water)
- CS/C(C(C)=O)=C(\C)CO: activation energy 76.8 ± 0.7 kcal/mol   ΔE -5.6 ± 0.7 kcal/mol
- C=C(C)C(=S)C(C)(O)CO: activation energy 92.4 ± 2.1 kcal/mol   ΔE +3.7 ± 0.7 kcal/mol
**O=C1[C@@H](c2ccncc2)CC[C@@H]1C1CC1**
- OC1=C(C2CC2)CCC1c1ccncc1: activation energy 79.2 ± 1.1 kcal/mol   ΔE +7.2 ± 1.1 kcal/mol  ([1,3] hydrogen shift)
**O=C1CNC1Cl**
- Cl.O=C1C=NC1: activation energy 34.4 ± 0.5 kcal/mol   ΔE +15.8 ± 0.4 kcal/mol  (loss of hydrogen chloride)
- C=N.O=C=CCl: activation energy 54.1 ± 0.5 kcal/mol   ΔE +27.1 ± 0.4 kcal/mol  (retro-[2+2] cycloaddition)
- C=C=O.N=CCl: activation energy 59.0 ± 2.0 kcal/mol   ΔE +9.8 ± 0.4 kcal/mol  (retro-[2+2] cycloaddition)
- O[C@@]12CN1[C@@H]2Cl: activation energy 76.6 ± 0.5 kcal/mol   ΔE +29.7 ± 0.4 kcal/mol
- N=C/C(O)=C\Cl: activation energy 87.6 ± 2.0 kcal/mol   ΔE -1.8 ± 0.4 kcal/mol
**O=C(O)C[C@@H]1CC[C@@H]([N+](=O)[O-])C1=O**
- O=C(O)CC1CC=CC1=O.O=NO: activation energy 47.2 ± 0.9 kcal/mol   ΔE +10.9 ± 0.9 kcal/mol
- O=C(O)CC1CC/C(=[N+](\[O-])O)C1=O: activation energy 58.9 ± 0.9 kcal/mol   ΔE +2.3 ± 0.9 kcal/mol  ([1,3] hydrogen shift)
- O=NO[C@@H]1CC[C@@H](CC(=O)O)C1=O: activation energy 64.5 ± 0.9 kcal/mol   ΔE +0.5 ± 0.9 kcal/mol  ([1,2] shift of a group)